Calculated relative energies of isomers, kJ/mol (gas phase, electronic energies; best shapes found; ±3 kJ/mol)

Cc1nc(CN)cn1C < Cn1[c-][n+](C)cc1CN < [C-]#[N+]C(C)/C(CN)=N/C < C/N=C1\C=C(CN)N1C
0, 144, 180, 223

CS(=O)(=O)c1cccs1 < O=S1(=O)CC12C=CCS2 < C=S(=O)(O)c1cccs1 ≈ CS(=O)(=O)C=C=CC=S
0, 164, 201, 201

CS(=O)(=O)c1ccc(N)s1 < CS(=O)(=O)C1C=CC(=N)S1 < C=S(=O)(O)c1ccc(N)s1
0, 24, 199

FC1=NCCC(F)=C1F < FC1=C(F)C(F)CC=N1 < FC1=CCNC(F)=C1F < C=N/C(F)=C(/F)C(=C)F < F[C@@H]1[C@@]2(F)CC=N[C@@]12F < FC1=C(F)[C-](F)[NH+]=CC1
0, 10, 48, 106, 110, 167